[R]CN=C=S with cyanide (substitution at carbon): computed barriers against R (gas phase, electronic energies; relative to the pair in contact; products in contact; lowest routes found; from a machine-learned potential, ±0.6 kcal/mol)

R = chloromethyl: S=C=NCCCl.[C-]#N → N#CCCCl.N#C[S-]

| R | barrier (kcal/mol) | reaction energy (kcal/mol) |
|---|---|---|
| trifluoromethoxy | 20.8 | -33.6 |
| ethyl | 22.5 | -37.0 |
| isopropyl | 24.9 | -36.7 |
| chloromethyl | 25.6 | -34.2 |
| tert-butyl | 29.2 | -36.7 |
| hydroxy | 32.2 | -28.2 |